Ring closure (ring of 4): 12 computed examples (gas phase, no zero-point energy; closed-shell steps only; from a machine-learned potential, ±0.5 kcal/mol)

(reaction energy; kcal/mol)
CC1=C(C=O)C(=O)CO1 → CC12OC=C1C(=O)CO2: 49.1
C/C(F)=C(O)\C=C\F → C[C@@]1(F)C(O)=C[C@H]1F: 3.0
CNC(=C=O)C=O → CNC1=COC1=O: 11.7
C=C=C(CCC)N=C → C=C1CN=C1CCC: -12.7
C/C=C(\C)N=C=O → CC1=NC(=O)C1C: 14.8
C/N=C(\F)N=N → CN1NN=C1F: 22.4
C=C=C(/N=C(/C)O)ON → C=C1C(ON)=NC1(C)O: -9.4
C=C/C(CO)=C(\C)C(=C)C → C=CC1(CO)CC(C)=C1C: 2.8
C=CC(C)=C1NN1 → CC1=CCC12NN2: 0.1
C=NC1=CCOC1 → C1OCC2CN=C12: 16.9
C=C/C(=C\C)C(CC)C[SiH3] → CC[C@@H](C[SiH3])C1=CC[C@@H]1C: 6.1
C=C=C(C(=C)O)C(C)(C)Br → C=C1CC(O)=C1C(C)(C)Br: -11.1